Isomers, calculated energies in kcal/mol (gas phase, no zero-point energy; best shapes found; from a machine-learned potential, ±0.6 kcal/mol)

C=C1SCN=C(C)C1=C  0.0
C=C=C1CSCN=C1C  12.1
C=CC(=C)/C(C)=N\C=S  14.3
C#CC(=C)/C(C)=N\CS  36.3
C=C=NCSCC#CC  44.7

---

C=NC[C@H](F)[C@@H](S)C(=C)F  0.0
C=C(F)[C@@H]1SN(C)C[C@@H]1F  0.7
C=C(F)C(=S)C(F)CNC  2.5

---

CCC[Si@@H]1C[C@H]2CP2B1C  0.0
C=C1CPB(C)[SiH]1CCC  2.4
C=C1CP(BC)[SiH]1CCC  3.9
CCC[Si@@H]1B(C)P2C[C@]12C  6.4

---

CC1(C)N[C@@](C)(F)[C@@H](O)O1  0.0
CC(C)(O)NC(C)(F)C=O  10.8
C=C(C)O[C@H](O)[C@@](C)(N)F  19.5

---

CC1(O)C(=N)CN1N  0.0
C=C(NO)/C(C)=N/N  21.4
CC1=C(NO)CN1N  47.4
C=[N+](N)[C-](C)/C=N/O  49.6

---

Bc1ccc(O)cc1  0.0
OC1C=CC2=C(B2)C1  42.1
BC#C/C=C\C(=C)O  60.7
BC1=C2CC2C(O)=C1  73.9
BC1=C=CC=C(O)C1  76.6